Calculated reaction path (electronic energies, gas phase; from a machine-learned potential, ±0.6 kcal/mol)

CC1(N)CONC1=O → CC(=N)CO.N=C=O (loss of isocyanic acid)

16
reactant, positions in Å
C -1.18 -1.25 0.34
C -0.03 -0.36 -0.08
N 1.02 -1.16 -0.72
C -0.41 0.80 -0.98
O 0.62 1.78 -0.76
N 1.02 1.61 0.58
C 0.53 0.43 1.11
O 0.60 0.10 2.27
H -0.84 -1.98 1.07
H -1.98 -0.67 0.79
H -1.57 -1.78 -0.53
H 1.38 -1.83 -0.05
H 1.79 -0.56 -1.00
H -1.38 1.21 -0.68
H -0.40 0.55 -2.03
H 0.94 2.47 1.11

16
transition state, 48.9 kcal/mol above the reactant
C -1.11 -1.34 0.27
C -0.06 -0.38 -0.20
N 1.05 -0.96 -0.75
C -0.48 0.90 -0.89
O 0.58 1.71 -1.07
N 1.28 1.46 0.84
C 0.56 0.56 1.37
O 0.28 -0.05 2.37
H -0.78 -1.83 1.19
H -2.03 -0.81 0.49
H -1.30 -2.09 -0.49
H 1.35 -1.85 -0.39
H 1.78 -0.31 -1.01
H -1.32 1.34 -0.35
H -0.83 0.57 -1.88
H 1.14 2.45 0.94

16
product, -31.6 kcal/mol relative to the reactant
C -1.40 -1.37 -0.03
C -0.27 -0.58 -0.60
N 0.86 -1.03 -0.97
C -0.47 0.90 -0.76
O 0.72 1.55 -1.12
N 1.61 1.58 1.61
C 1.37 0.52 2.14
O 1.16 -0.44 2.77
H -1.52 -1.12 1.03
H -2.33 -1.13 -0.53
H -1.22 -2.44 -0.12
H 0.94 -2.04 -0.85
H 1.30 0.84 -1.43
H -0.84 1.32 0.19
H -1.25 1.07 -1.51
H 1.47 1.76 0.62

Changing bonds at start, saddle and product (Å; atoms numbered as listed): C2-C7 1.54, 1.93, 3.38; N3-H13 1.01, 1.01, 1.97; O5-N6 1.42, 2.05, 2.88; O5-H13 2.63, 2.35, 0.97